Isomers by computed energy, kcal/mol (gas phase, no zero-point energy; best shapes found; ±0.6 kcal/mol)

| isomer | energy |
|---|---|
| O=C1CCC(O)=N1 | 0 |
| C=CC(O)N=C=O | 26 |
| N#COC/C=C/O | 49 |

| isomer | energy |
|---|---|
| CC(C)C(=N)C(N)=O | 0 |
| CC(C)OC(=N)C=N | 24 |
| C[C@H]1C[C@@](N)(C=N)O1 | 37 |
| CC(C)OC(N)=C=N | 55 |
| CC(C)OC(=N)[C]N | 59 |